Computed reactant, transition state and product (gas phase, electronic energies; ±0.6 kcal/mol)

CO[C@]12CN1[C@]2(N)OC → CO[C]C/N=C(\N)OC

Start (Å)
C -2.109 -0.596 0.274
O -0.782 -1.016 0.573
C 0.073 0.032 0.832
N -0.356 0.801 1.947
N 1.469 -0.434 0.617
C 2.053 0.921 0.444
C 0.832 0.596 -0.292
O 0.711 0.530 -1.638
C 0.346 -0.743 -2.177
H -2.597 -0.174 1.150
H -2.635 -1.485 -0.056
H -2.110 0.149 -0.525
H -0.242 0.271 2.802
H 0.136 1.677 2.027
H 2.047 1.615 1.277
H 2.972 0.895 -0.124
H 0.857 -1.538 -1.642
H -0.731 -0.898 -2.119
H 0.655 -0.722 -3.217

Saddle point (Å), 25 kcal/mol above the start
C -1.745 -1.591 0.875
O -0.325 -1.521 0.767
C 0.259 -0.320 0.925
N -0.487 0.561 1.737
N 1.552 -0.324 0.634
C 2.006 1.023 0.382
C 0.824 0.969 -0.547
O 1.160 0.608 -1.779
C 0.040 0.282 -2.603
H -2.079 -1.481 1.904
H -2.006 -2.581 0.513
H -2.215 -0.825 0.262
H -0.521 0.222 2.692
H -0.115 1.497 1.702
H 1.926 1.750 1.192
H 2.993 1.020 -0.070
H -0.465 -0.600 -2.210
H -0.653 1.121 -2.639
H 0.435 0.072 -3.591

Product (Å), 6 kcal/mol from the start
C -1.512 -2.052 2.478
O -0.275 -2.039 1.791
C 0.104 -0.917 1.134
N -0.573 0.251 1.417
N 1.110 -1.035 0.366
C 1.643 0.174 -0.236
C 0.649 0.864 -1.135
O 1.243 1.157 -2.248
C 0.455 1.842 -3.238
H -1.507 -1.374 3.333
H -1.636 -3.066 2.838
H -2.344 -1.810 1.814
H -1.460 0.163 1.878
H -0.599 0.870 0.613
H 1.881 0.927 0.533
H 2.566 -0.075 -0.763
H 0.340 1.174 -4.086
H -0.508 2.097 -2.806
H 1.007 2.729 -3.533

Changing bonds at start, saddle and product (Å; atoms numbered as listed): C3-C7 1.47, 2.04, 2.94; N5-C7 1.51, 1.90, 2.46